Isomers by computed energy, kcal/mol (gas phase, electronic energies; best shapes found; ±0.3 kcal/mol)

C#CC(=C=O)CC  0.0
C#CC(=C)C(=C)O  3.3
C#CC1=C(O)CC1  7.9
C=C=C1CC=C1O  12.3